Calculated reaction energies (gas phase, electronic energies; reactants and products apart; closed-shell steps only; ±0.7 kcal/mol)

Reactant: CON(OCF)C(C)=N
Product: CO/N=C(\C)N.O=CF
Reaction energy: -38.7 kcal/mol

Reactant: CON(OCF)C(C)=N
Product: CO/N=C(/C)N.O=CF
Reaction energy: -42.9 kcal/mol

Reactant: CON(OCF)C(C)=N
Product: C/C(N)=N\OCF.C=O
Reaction energy: -25.7 kcal/mol

Reactant: CON(OCF)C(C)=N
Product: C/C(N)=N/OCF.C=O
Reaction energy: -29.8 kcal/mol

Reactant: CON(OCF)C(C)=N
Product: CC(=N)N=O.COCF
Reaction energy: -3.2 kcal/mol

---

Reactant: C=CC(=C)C=S.O[C@H]1CC[C@@H]1F
Product: C=C/C(=C/S)C[C@H]1C[C@H](F)[C@H]1O
Reaction energy: -24.1 kcal/mol

Reactant: C=CC(=C)C=S.O[C@H]1CC[C@@H]1F
Product: C=C/C(C)=C/S[C@H]1C[C@H](F)[C@H]1O
Reaction energy: -25.6 kcal/mol

Reactant: C=CC(=C)C=S.O[C@H]1CC[C@@H]1F
Product: C=C[C@](C)(C=S)O[C@H]1CC[C@@H]1F
Reaction energy: -11.0 kcal/mol

Reactant: C=CC(=C)C=S.O[C@H]1CC[C@@H]1F
Product: C=C(C=S)[C@H](C)O[C@H]1CC[C@@H]1F
Reaction energy: -16.9 kcal/mol

Reactant: C=CC(=C)C=S.O[C@H]1CC[C@@H]1F
Product: C/C=C(/C=S)C[C@H]1C[C@H](F)[C@H]1O
Reaction energy: -27.1 kcal/mol

---

Reactant: CC(C)=C1CNC1F
Product: CC(C)=C1C=NC1.F
Reaction energy: 12.3 kcal/mol

---

Reactant: CC1N=COC(=S)S1
Product: C/C=N/C=O.S=C=S
Reaction energy: 0.1 kcal/mol

Reactant: CC1N=COC(=S)S1
Product: C=C/N=C\OC(=S)S
Reaction energy: 19.0 kcal/mol

Reactant: CC1N=COC(=S)S1
Product: C/C=N/C1OC(=S)S1
Reaction energy: 10.8 kcal/mol

Reactant: CC1N=COC(=S)S1
Product: [C-]#[N+]C(C)SC(O)=S
Reaction energy: 14.5 kcal/mol

---

Reactant: C=C=C(Cl)C(=C)S
Product: C=CC1(Cl)SC1=C
Reaction energy: -5.4 kcal/mol

Reactant: C=C=C(Cl)C(=C)S
Product: C=C1CC(S)=C1Cl
Reaction energy: -11.3 kcal/mol

Reactant: C=C=C(Cl)C(=C)S
Product: C#C/C(Cl)=C(\C)S
Reaction energy: -3.2 kcal/mol

Reactant: C=C=C(Cl)C(=C)S
Product: C=C=S.CC#CCl
Reaction energy: 30.2 kcal/mol

Reactant: C=C=C(Cl)C(=C)S
Product: C=C1SC(C)=C1Cl
Reaction energy: -17.9 kcal/mol

Reactant: C=C=C(Cl)C(=C)S
Product: C#C/C(Cl)=C(/C)S
Reaction energy: -2.7 kcal/mol

---

Reactant: C=C/C=C(/Cl)C(=O)CC#N
Product: N#CCC(=O)C1(Cl)C=CC1
Reaction energy: 9.5 kcal/mol

Reactant: C=C/C=C(/Cl)C(=O)CC#N
Product: C=C=C/C(Cl)=C(\O)CC#N
Reaction energy: 20.6 kcal/mol

Reactant: C=C/C=C(/Cl)C(=O)CC#N
Product: N#CC[C@]12CC=C[C@@]1(Cl)O2
Reaction energy: 5.1 kcal/mol

Reactant: C=C/C=C(/Cl)C(=O)CC#N
Product: C=C=NC(C=C)C(Cl)=C=O
Reaction energy: 42.5 kcal/mol

Reactant: C=C/C=C(/Cl)C(=O)CC#N
Product: N#CC/C(O)=C(\Cl)C1C=C1
Reaction energy: 43.7 kcal/mol

Reactant: C=C/C=C(/Cl)C(=O)CC#N
Product: C=C=C[C@]1(Cl)O[C@H]1CC#N
Reaction energy: 36.5 kcal/mol

Reactant: C=C/C=C(/Cl)C(=O)CC#N
Product: C=C=CC(Cl)=C=O.CC#N
Reaction energy: 43.4 kcal/mol

---

Reactant: B/C=C(\Br)NO.CC(S)OCCl
Product: BC[C@](Br)(NO)S[C@@H](C)OCCl
Reaction energy: -13.7 kcal/mol

---

Reactant: F[B-](F)(F)[NH+]1CC1OC(F)(F)F
Product: FB(F)F.FC(F)(F)OC1CN1
Reaction energy: 22.2 kcal/mol

Reactant: F[B-](F)(F)[NH+]1CC1OC(F)(F)F
Product: F.FB(F)N1CC1OC(F)(F)F
Reaction energy: 35.5 kcal/mol

Reactant: F[B-](F)(F)[NH+]1CC1OC(F)(F)F
Product: FB(F)NCC(F)OC(F)(F)F
Reaction energy: -2.0 kcal/mol

Reactant: F[B-](F)(F)[NH+]1CC1OC(F)(F)F
Product: FCC(NB(F)F)OC(F)(F)F
Reaction energy: 1.5 kcal/mol

Reactant: F[B-](F)(F)[NH+]1CC1OC(F)(F)F
Product: F.FB(F)[C@H]1N[C@H]1OC(F)(F)F
Reaction energy: 52.1 kcal/mol

Reactant: F[B-](F)(F)[NH+]1CC1OC(F)(F)F
Product: F[B-](F)(F)[NH+]1C=C1.OC(F)(F)F
Reaction energy: 49.4 kcal/mol